Calculated barriers for different R in [R]CC(=O)NCC (gas phase, no zero-point energy; products apart; closed-shell steps only; lowest routes found; ±3 kJ/mol)

R = isopropenyl: C=C(C)CC(=O)NCC → C=C(C)C.CCN=C=O

R,barrier relative to R = H / kJ/mol,reaction energy / kJ/mol
isopropenyl,-123,76
cyano,-11,66
H,0,65
dimethylphosphoryl,8,89
dimethoxyphosphoryloxy,15,77
(R = H: 360 kJ/mol)